Lowest calculated barriers found (gas phase, no zero-point energy; reactants and products apart; closed-shell steps only)

CC/C(Cl)=C(\F)CCl
- C=C(F)C(Cl)(Cl)CC: barrier 227 ± 9 kJ/mol; energy change +8 ± 2 kJ/mol  ([1,3] shift of a group)
- C=C(F)/C(Cl)=C/C.Cl: barrier 237 ± 2 kJ/mol; energy change +52 ± 2 kJ/mol  (loss of hydrogen chloride)
- C=C(F)/C(Cl)=C\C.Cl: barrier 247 ± 2 kJ/mol; energy change +68 ± 2 kJ/mol  (loss of hydrogen chloride)
- CCC(Cl)=C=CCl.F: barrier 325 ± 2 kJ/mol; energy change +112 ± 2 kJ/mol  (loss of hydrogen fluoride)
- CC=C=C(F)CCl.Cl: barrier 328 ± 2 kJ/mol; energy change +133 ± 2 kJ/mol  (loss of hydrogen chloride)

* * *

CCB(C)[C@H](C)C[C@H](C)P
- C=CCC(C)B(C)CC.P: barrier 295 ± 3 kJ/mol; energy change +103 ± 3 kJ/mol
- C.CCB(C)/C=C/C(C)P: barrier 348 ± 9 kJ/mol; energy change +52 ± 3 kJ/mol  (loss of methane)
- C.CCB(C)C(C)CC=P: barrier 378 ± 9 kJ/mol; energy change +78 ± 3 kJ/mol  (loss of methane)

* * *

C=C(Cl)C(=C)/C=C\C=N
- C=C(Cl)C1=CC=CNC1: barrier 81 ± 3 kJ/mol; energy change -68 ± 3 kJ/mol  (ring closure (ring of 6))
- ClC1=C2C=CC(C2)NC1: barrier 240 ± 3 kJ/mol; energy change +82 ± 3 kJ/mol

* * *

CCC1(N=C=O)CPC1
- CC=C1CPC1.N#CO: barrier 217 ± 3 kJ/mol; energy change +184 ± 3 kJ/mol
- C=PC/C(CC)=N\C=O: barrier 254 ± 3 kJ/mol; energy change +70 ± 3 kJ/mol
- C=C(CC)N=C=O.C=P: barrier 272 ± 9 kJ/mol; energy change +123 ± 3 kJ/mol  (retro-[2+2] cycloaddition)
- CCC12CP(C1)C(O)=N2: barrier 286 ± 3 kJ/mol; energy change +25 ± 3 kJ/mol
- CCC1=NC(=O)CPC1: barrier 288 ± 3 kJ/mol; energy change -37 ± 3 kJ/mol  ([1,3] shift of a group)
- C=C.O=CN=C1CPC1: barrier 303 ± 3 kJ/mol; energy change +175 ± 3 kJ/mol  (loss of ethylene)
- OC1=NC2(CC1)CPC2: barrier 341 ± 3 kJ/mol; energy change -3 ± 3 kJ/mol
- CCC12CP(C1)C(=O)N2: barrier 343 ± 3 kJ/mol; energy change -20 ± 3 kJ/mol

* * *

C#CC(=O)C(C)(C)C#C
- CC(C)=C=CC=C=C=O: barrier 128 ± 2 kJ/mol; energy change -29 ± 2 kJ/mol  ([3,3] sigmatropic shift)
- C#CC(=C)C.C=C=C=O: barrier 229 ± 2 kJ/mol; energy change +110 ± 2 kJ/mol

* * *

CO/C(=C/ON)C(=N)F
- CO/C(=C(/N)F)C1NO1: barrier 182 ± 3 kJ/mol; energy change +45 ± 3 kJ/mol
- CO/C(C#N)=C/ON.F: barrier 217 ± 3 kJ/mol; energy change +16 ± 3 kJ/mol  (loss of hydrogen fluoride)
- COC1=C(F)NC1ON: barrier 240 ± 3 kJ/mol; energy change +98 ± 3 kJ/mol  (ring closure (ring of 4))
- CO[C@H](C(=N)F)[C@@H]1NO1: barrier 306 ± 3 kJ/mol; energy change +10 ± 3 kJ/mol

* * *

C=C(C)[C@]1(F)O[C@@H]1C
- C=COC(F)=C(C)C: barrier 204 ± 2 kJ/mol; energy change +5 ± 2 kJ/mol
- CC1=C(F)C(C)OC1: barrier 220 ± 9 kJ/mol; energy change -50 ± 2 kJ/mol  ([1,3] shift of a group)
- C=C(C)C(=O)C(C)F: barrier 228 ± 2 kJ/mol; energy change -72 ± 2 kJ/mol
- CC1=C(F)OC(C)C1: barrier 238 ± 9 kJ/mol; energy change -73 ± 2 kJ/mol  ([1,3] shift of a group)
- C=CC(O)(F)C(=C)C: barrier 254 ± 2 kJ/mol; energy change -38 ± 2 kJ/mol

* * *

CCCSCF.OC/C(Br)=C\Br
- CC[C@H](SCF)[C@H](Br)[C@H](Br)CO: barrier 359 ± 4 kJ/mol; energy change -106 ± 4 kJ/mol  (addition)

* * *

N=C=C=C1CO1.NC#CC(N)O
- N=C=C(CC(=O)C#CN)C(N)O: barrier 16 ± 4 kJ/mol; energy change -315 ± 4 kJ/mol
- N#C/C=C1\CO1.N=C=CC(N)O: barrier 79 ± 4 kJ/mol; energy change -213 ± 4 kJ/mol

* * *

O/C(CC1CO1)=[O+]\Cc1ccco1
- OC/C=C/C(O)=[O+]/Cc1ccco1: barrier 199 ± 2 kJ/mol; energy change -51 ± 2 kJ/mol

* * *

C[Si@H]1O[C@]1(C=S)CO
- C=C(C=S)O[SiH](C)O: barrier 45 ± 2 kJ/mol; energy change -254 ± 2 kJ/mol
- C=O.C[SiH]1O/C1=C/S: barrier 185 ± 2 kJ/mol; energy change +120 ± 2 kJ/mol  (loss of formaldehyde)
- C=O.C[SiH]1O/C1=C\S: barrier 204 ± 2 kJ/mol; energy change +108 ± 2 kJ/mol  (loss of formaldehyde)
- C[SiH]=O.OCC=C=S: barrier 227 ± 2 kJ/mol; energy change +81 ± 2 kJ/mol

* * *

CCCC(N)(CF)NC
- CCCC(=N)CF.CN: barrier 221 ± 3 kJ/mol; energy change +63 ± 3 kJ/mol  (loss of methylamine)
- CCC/C(CF)=N/C.N: barrier 251 ± 3 kJ/mol; energy change +60 ± 3 kJ/mol  (loss of ammonia)
- CCCC1(NC)CN1.F: barrier 273 ± 3 kJ/mol; energy change +96 ± 3 kJ/mol  (loss of hydrogen fluoride)
- CC/C=C(/N)CF.CN: barrier 307 ± 3 kJ/mol; energy change +79 ± 3 kJ/mol  (loss of methylamine)
- CCCC(=N)NC.CF: barrier 315 ± 3 kJ/mol; energy change +37 ± 3 kJ/mol  (loss of fluoromethane)
- CCC/C(N)=N/C.CF: barrier 346 ± 3 kJ/mol; energy change +42 ± 3 kJ/mol  (loss of fluoromethane)